Calculated reaction path (gas phase, electronic energies; from a machine-learned potential, ±0.6 kcal/mol)

CC#CCCOC(C)=O → C=CC#CC.CC(=O)O (loss of acetic acid)

19
reactant, positions in Å
C -2.3 -1.2 -1.7
C -0.8 -1.2 -1.7
O -0.1 -1.0 -2.6
O -0.3 -1.3 -0.4
C 1.1 -1.3 -0.3
C 1.7 0.1 -0.3
C 1.1 0.9 0.7
C 0.7 1.7 1.6
C 0.1 2.5 2.6
H -2.7 -0.7 -2.6
H -2.7 -0.6 -0.8
H -2.7 -2.2 -1.6
H 1.3 -1.8 0.7
H 1.5 -1.9 -1.1
H 2.8 -0.0 -0.2
H 1.5 0.5 -1.3
H -0.8 2.1 3.0
H 0.8 2.7 3.4
H -0.2 3.5 2.2

19
transition state, 50.4 kcal/mol above the reactant
C -2.4 -1.3 -1.7
C -0.9 -1.2 -1.4
O -0.3 -0.2 -2.0
O -0.4 -2.0 -0.7
C 1.2 -1.5 0.1
C 1.6 -0.2 -0.2
C 1.2 0.9 0.7
C 0.9 1.8 1.4
C 0.4 2.9 2.3
H -2.6 -0.8 -2.7
H -2.9 -0.8 -0.9
H -2.7 -2.4 -1.8
H 0.8 -1.7 1.1
H 1.8 -2.3 -0.3
H 2.5 -0.1 -0.7
H 0.7 -0.1 -1.2
H -0.5 2.7 2.8
H 1.2 3.1 3.1
H 0.3 3.8 1.7

19
product, 9.3 kcal/mol relative to the reactant
C -2.9 -1.4 -1.8
C -1.6 -1.5 -1.2
O -0.9 -0.3 -1.3
O -1.1 -2.5 -0.7
C 1.9 -1.4 0.2
C 2.2 -0.1 0.0
C 1.7 1.0 0.8
C 1.3 1.9 1.4
C 0.7 3.1 2.1
H -2.8 -1.0 -2.8
H -3.5 -0.8 -1.2
H -3.3 -2.4 -1.8
H 1.2 -1.7 1.0
H 2.3 -2.2 -0.4
H 2.9 0.1 -0.8
H -0.1 -0.4 -0.8
H -0.2 2.8 2.6
H 1.4 3.3 2.9
H 0.6 3.9 1.5

Bond lengths, start to saddle to product (Å; atoms in order): O4–C5 1.43, 1.85, 3.30; C6–H16 1.09, 1.38, 2.48; O3–H16 2.56, 1.22, 0.97


C=C1CCC(CN)O1 → CC(=O)CC/C=C/N

19
reactant, positions in Å
C 2.0 -1.5 1.5
C 1.3 -0.8 0.6
C 1.8 0.2 -0.5
C 0.6 1.0 -0.8
C -0.6 0.1 -0.6
C -1.9 0.7 -0.1
N -2.9 -0.2 0.2
O -0.1 -0.8 0.5
H 3.0 -1.4 1.5
H 1.4 -2.1 2.2
H 2.7 0.7 -0.2
H 2.1 -0.4 -1.4
H 0.6 1.5 -1.8
H 0.6 1.9 -0.1
H -0.7 -0.5 -1.4
H -2.2 1.4 -0.9
H -1.7 1.3 0.8
H -2.6 -0.9 0.8
H -3.2 -0.7 -0.7

19
transition state, 56.2 kcal/mol above the reactant
C 1.0 -0.5 1.6
C 1.2 -0.9 0.3
C 1.8 0.0 -0.7
C 0.6 0.7 -1.4
C -0.7 0.0 -1.0
C -1.3 0.4 0.2
N -2.4 -0.2 0.8
O 0.4 -1.7 -0.3
H 1.6 0.2 2.1
H 0.4 -1.2 2.3
H 2.5 0.8 -0.2
H 2.4 -0.5 -1.4
H 0.7 0.6 -2.5
H 0.5 1.8 -1.1
H -1.2 -0.7 -1.6
H -1.3 1.5 0.4
H -0.3 0.2 1.0
H -2.4 -1.2 0.6
H -3.3 0.2 0.4

19
product, -3.1 kcal/mol relative to the reactant
C 1.3 -0.3 1.9
C 1.4 -1.1 0.6
C 1.7 -0.3 -0.7
C 0.6 0.7 -1.0
C -0.8 0.1 -1.1
C -1.8 0.5 -0.3
N -3.1 -0.1 -0.2
O 1.2 -2.3 0.6
H 2.2 0.3 2.0
H 1.1 -1.0 2.7
H 2.6 0.2 -0.6
H 1.7 -1.0 -1.5
H 0.8 1.2 -2.0
H 0.6 1.5 -0.3
H -0.9 -0.7 -1.8
H -1.7 1.3 0.4
H 0.4 0.4 1.8
H -3.3 -0.7 -1.0
H -3.8 0.6 -0.0

Bond lengths, start to saddle to product (Å; atoms in order): C5–O8 1.44, 2.14, 3.54; C6–H17 1.09, 1.29, 3.06; C1–H17 4.59, 1.57, 1.09


CCON(CO)C(O)Cl → CCON(C=O)CO.Cl (loss of hydrogen chloride)

19
reactant, positions in Å
C 2.3 0.5 -1.3
C 1.0 -0.0 -1.0
O 0.7 0.4 0.4
N -0.6 0.1 0.9
C -1.6 1.0 0.3
O -1.3 2.4 0.6
C -1.0 -1.2 1.0
O 0.1 -1.9 1.5
Cl -1.6 -2.0 -0.6
H 3.1 0.1 -0.6
H 2.6 0.2 -2.3
H 2.4 1.6 -1.2
H 0.2 0.4 -1.6
H 0.9 -1.1 -1.0
H -2.5 0.7 0.7
H -1.6 1.0 -0.8
H -1.1 2.4 1.5
H -1.9 -1.2 1.6
H -0.2 -2.8 1.5

19
transition state, 5.8 kcal/mol above the reactant
C 2.4 0.2 -1.3
C 0.9 0.1 -1.1
O 0.7 0.7 0.2
N -0.6 0.3 0.7
C -1.7 1.2 0.4
O -1.6 2.4 1.0
C -0.7 -0.9 1.2
O 0.3 -1.6 1.5
Cl -1.4 -2.9 -0.3
H 2.9 -0.5 -0.6
H 2.6 -0.2 -2.3
H 2.8 1.2 -1.2
H 0.4 0.7 -1.8
H 0.5 -0.9 -1.1
H -2.6 0.6 0.6
H -1.7 1.3 -0.7
H -1.8 2.3 1.9
H -1.7 -1.2 1.5
H 0.0 -2.5 1.3

19
product, -12.8 kcal/mol relative to the reactant
C 2.5 0.7 -1.4
C 1.1 0.2 -1.2
O 0.7 0.6 0.1
N -0.6 0.2 0.3
C -1.6 1.3 0.4
O -1.4 2.1 1.5
C -0.8 -1.0 0.7
O 0.0 -1.9 0.8
Cl -1.8 -4.2 1.6
H 3.2 0.4 -0.6
H 2.9 0.4 -2.3
H 2.5 1.8 -1.3
H 0.4 0.6 -2.0
H 1.1 -0.9 -1.2
H -2.6 0.8 0.4
H -1.5 1.9 -0.5
H -1.5 1.7 2.3
H -1.9 -1.2 1.0
H -0.9 -3.3 1.3

Changing bonds at start, saddle and product (Å; atoms numbered as listed): C7–Cl9 1.92, 2.59, 3.43; O8–H19 0.96, 0.99, 1.76; Cl9–H19 2.64, 2.14, 1.31